Lowest calculated barriers found (electronic energies, gas phase; relative to the pair in contact; products in contact; closed-shell steps only; ±0.5 kcal/mol)

# C=NC(N)=S.[Cl-]
→ CCl.[NH-]C1=NS1: reaction energy 57.9 kcal/mol, activation energy 102.0 kcal/mol